Computed activation energies (gas phase, no zero-point energy; closed-shell steps only; from a machine-learned potential)

C=C/C(N=C)=C(\C=C)C(=C)O

| product | barrier (kcal/mol) | kind |
|---|---|---|
| C=CC1=NCCC(O)=C1C=C | 19.9 ± 0.8 | ring closure (ring of 6) |
| C=NC1=CCCC=C1C(=C)O | 24.8 ± 0.8 | ring closure (ring of 6) |
| C=CC1=C(C=C)C(=O)CCN1 | 32.5 ± 0.8 |  |
| C=C(O)C1=CCC2CCN=C12 | 39.5 ± 2.2 |  |


C/C=C1\CCCC1(C)O

| product | barrier (kcal/mol) | kind |
|---|---|---|
| C/C=C1\CCC=C1C.O | 64.7 ± 0.4 | loss of water |
| CCC1(C)CCCC1=O | 70.2 ± 0.4 |  |
| C/C=C(\CCC)C(C)=O | 85.4 ± 0.4 |  |
| C.C/C=C1\CCCC1=O | 90.7 ± 0.4 | loss of methane |


C=C1C(N)=C(O)CCC1(O)S

| product | barrier (kcal/mol) | kind |
|---|---|---|
| C=C1C(=S)CCC(O)=C1N.O | 38.8 ± 0.8 | loss of water |
| C=C1C(=O)CCC(O)=C1N.S | 45.8 ± 0.8 | loss of hydrogen sulfide |
| C=C1[C@]2(S)CC[C@H](O)[C@@]1(N)O2 | 52.5 ± 0.8 |  |
| CC1=C(N)C(=O)CCC1(O)S | 60.1 ± 0.8 |  |
| C=C(C(O)=S)/C(N)=C(/O)CC | 80.6 ± 0.8 |  |


CN(CO)C(Cl)N=O

| product | barrier (kcal/mol) | kind |
|---|---|---|
| C=NCO.O/N=C/Cl | 33.5 ± 0.6 |  |
| C=O.CNC(Cl)N=O | 47.6 ± 0.6 | loss of formaldehyde |
| C/N=C/Cl.O=NCO | 66.3 ± 0.6 |  |